[1,2] shift of a group: 6 computed examples (gas phase, electronic energies; closed-shell steps only)

barrier, reaction energy in kJ/mol
CB(N)C1(N)NN=C1C(N)=O → C[B-]1(N)C(C(N)=O)=N[NH+]=C1N: 121 ± 3, -40 ± 3
O[C@@H]1C=C[C@@]1(S)CCl → OC1C=C[SH+][C-]1CCl: 296 ± 9, 133 ± 2
CC1(Cl)COCCCP1 → CC1=[PH](Cl)CCCOC1: 165 ± 3, 47 ± 3
F[C@@H]1C[C@H](Br)SCN1 → FC1C[CH-][S+](Br)CN1: 160 ± 2, 91 ± 2
CON(S)PC(C)(C)S → CON(S)[PH](S)=C(C)C: 269 ± 9, 90 ± 3
C=C(F)[C@@H]1C=C[C@@H](N)[Si@@H]1O → C=C(F)[C@@H]1C=C[CH-][NH2+][Si@@H]1O: 170 ± 3, 132 ± 3